Calculated reactions, lowest barriers found (gas phase, no zero-point energy; products apart; from a machine-learned potential)

# C=CC1=CN(C)COC1N

| product | reaction energy (kcal/mol) | barrier (kcal/mol) |
|---|---|---|
| C=CC(=C/N)/C=N/C.C=O | 19.7 ± 0.7 | 38.7 ± 0.7 |
| C/C=C(C=N)/C=N/C.C=O | 27.7 ± 0.7 | 64.5 ± 2.1 |

# C/C=C(/CC=O)OC(C)F

| product | reaction energy (kcal/mol) | barrier (kcal/mol) |
|---|---|---|
| C=CF.CCC(=O)CC=O | 14.9 ± 0.7 | 53.6 ± 0.7 |
| C=CO/C(=C\C)CC=O.F | 22.2 ± 0.7 | 55.9 ± 0.7 |
| C=C[C@@]1(O[C@H](C)F)C[C@H]1O | 20.4 ± 0.7 | 62.4 ± 0.7 |
| CC(O)F.CC=C=CC=O | 24.8 ± 0.7 | 63.1 ± 0.7 |
| C/C=C(/C=C/O)OC(C)F | 4.7 ± 0.7 | 69.0 ± 0.7 |